[1,2] hydrogen shift, calculated barrier and reaction energy (electronic energies, gas phase; closed-shell steps only)

barrier, reaction energy in kcal/mol
CC(C)C1=C(F)CO1 → CC(C)C1=[O+][CH-]C1F: 69 ± 1, +47 ± 2
CC(C)(Br)C1=NNCC1 → CC(C)(Br)C1=[NH+][N-]CC1: 67 ± 1, +24 ± 1
CC1C=[C-][NH+]=C1Cl → CC1C=CN=C1Cl: 39 ± 1, -56 ± 1
CCBCN(C)C#CN → CCBCN(C)[C]C=N: 70 ± 1, +5 ± 1
CC/N=C(/C)C(N)=O → C/C=[NH+]/C(C)=C(/N)[O-]: 65 ± 1, +14 ± 1
CC[C@@](C)(CN)[C@H]1CO1 → CC[C@@](C)(CN)[C@H]1[CH-][OH+]1: 72 ± 1, +65 ± 1